Isomers by computed energy, kJ/mol (gas phase, electronic energies; best shapes found; from a machine-learned potential)

isomer,energy
CCC(O)C1=CCSC1,0
C[C@@H]1CO[C@H]2CSC[C@H]12,5 ± 3
CC(CO)C1=CCSC1,6 ± 3
C[C@@H]1CO[C@]12CCSC2,37 ± 3
C=C[C@@H](C=S)[C@H](C)CO,103 ± 3

isomer,energy
CC(Cl)(Br)/C(S)=C/N,0
CC(Cl)(Br)C(=S)CN,29 ± 2
C[C@@](Cl)(Br)[C@@]1(S)CN1,79 ± 2

isomer,energy
C[C@@]1(Br)N=N[C@@H](S)C1=O,0
C[C@@]1(Br)N=N[C@H]2S[C@]21O,27 ± 3
C[C@@]1(Br)N=[NH+][C@@H]([S-])C1=O,85 ± 3

isomer,energy
CCC1(/C=N/C)CC1=C=NO,0
CCC(C)(C#CN=O)/C=N/C,35 ± 3
CCC(C)(C#C[N-]O)C#[N+]C,197 ± 9

isomer,energy
C=C(F)C(=C)[SiH3],0
C=C/C=C(/F)[SiH3],16 ± 2
C=C1CC1(F)[SiH3],111 ± 2
C[C@@]12C[C@@]1(F)[SiH2]2,115 ± 2

isomer,energy
CC1SCCN=C1C(=O)C=O,0
CC1=C2C(=O)CON2CCS1,95 ± 3
C=CSC(C)C1=NOCC1=O,134 ± 3
C=C1SCCN2OCC(O)=C12,172 ± 3
C=CS/C(C)=C1\NOCC1=O,190 ± 3
C=CN1OCC(=O)C1C(C)=S,200 ± 3
CC1=[S+]CCN=C1C(=O)C[O-],247 ± 9
CC1=C2C([O-])=CO[NH+]2CCS1,304 ± 3
CC1=[S+]CCN2OC=C([O-])C12,317 ± 9